Easiest reactions found, calculated (gas phase, electronic energies; products apart; from a machine-learned potential)

{"reactant": "C#CCN(C(=O)O)c1ccc(C(F)(F)F)cc1", "reactions_kcal_mol": [{"product": "C=C=CC1C=C(C(F)(F)F)C=C/C1=N\\C(=O)O", "barrier": 49, "reaction_energy": 23, "error": 1, "type": "[3,3] sigmatropic shift"}, {"product": "OC1OC=C=CN1c1ccc(C(F)(F)F)cc1", "barrier": 100, "reaction_energy": 44, "error": 1}]}


{"reactant": "CCN(OC)C(=O)O", "reactions_kcal_mol": [{"product": "CCNOC.O=C=O", "barrier": 38, "reaction_energy": 0, "error": 1, "type": "loss of carbon dioxide"}, {"product": "C=O.CCN=C(O)O", "barrier": 52, "reaction_energy": -6, "error": 1, "type": "loss of formaldehyde"}, {"product": "C=C.CON=C(O)O", "barrier": 61, "reaction_energy": 34, "error": 1, "type": "loss of ethylene"}, {"product": "C/C=N/C(=O)O.CO", "barrier": 62, "reaction_energy": -16, "error": 2, "type": "loss of methanol"}, {"product": "C=C.CONC(=O)O", "barrier": 84, "reaction_energy": 25, "error": 1, "type": "loss of ethylene"}]}


{"reactant": "COc1ccc(N(CF)C(=O)O)cc1", "reactions_kcal_mol": [{"product": "COc1ccc(NCF)cc1.O=C=O", "barrier": 46, "reaction_energy": -1, "error": 1, "type": "loss of carbon dioxide"}]}


{"reactant": "NN(C(=O)O)[N+](=O)[O-]", "reactions_kcal_mol": [{"product": "O=C=O.[NH2+]=NN([O-])O", "barrier": 9, "reaction_energy": -10, "error": 1, "type": "loss of carbon dioxide"}, {"product": "N=NC(=O)O.O=NO", "barrier": 28, "reaction_energy": 6, "error": 1}, {"product": "[NH2+]=NN([O-])OC(=O)O", "barrier": 37, "reaction_energy": 2, "error": 1, "type": "[1,3] shift of a group"}, {"product": "NN[N+](=O)[O-].O=C=O", "barrier": 40, "reaction_energy": -13, "error": 1, "type": "loss of carbon dioxide"}]}


{"reactant": "NC(=O)N(C(N)=O)C(=O)O", "reactions_kcal_mol": [{"product": "N=C=O.NC(=O)N=C(O)O", "barrier": 33, "reaction_energy": 18, "error": 1, "type": "loss of isocyanic acid"}, {"product": "N=C(O)N(C(N)=O)C(=O)O", "barrier": 49, "reaction_energy": 16, "error": 1, "type": "[1,3] hydrogen shift"}]}


{"reactant": "O=C(O)N(c1ccc(Cl)cc1)C(F)(F)F", "reactions_kcal_mol": [{"product": "FC(F)(F)Nc1ccc(Cl)cc1.O=C=O", "barrier": 41, "reaction_energy": -9, "error": 1, "type": "loss of carbon dioxide"}, {"product": "FC(F)(F)/N=C1\\C=CC(Cl)=CC1.O=C=O", "barrier": 50, "reaction_energy": 19, "error": 1, "type": "loss of carbon dioxide"}, {"product": "FC(F)(F)/N=C1/C=CC(Cl)=CC1.O=C=O", "barrier": 58, "reaction_energy": 18, "error": 1, "type": "loss of carbon dioxide"}, {"product": "O=C1O[C@H]2C=C(Cl)C=C[C@@H]2N1C(F)(F)F", "barrier": 83, "reaction_energy": 32, "error": 1}]}


{"reactant": "C=C(C)N(C(=O)O)c1cccs1", "reactions_kcal_mol": [{"product": "CC(C)=Nc1cccs1.O=C=O", "barrier": 30, "reaction_energy": -9, "error": 1, "type": "loss of carbon dioxide"}, {"product": "C=C(C)/N=C1/CC=CS1.O=C=O", "barrier": 37, "reaction_energy": 5, "error": 1, "type": "loss of carbon dioxide"}, {"product": "C=C(C)Nc1cccs1.O=C=O", "barrier": 41, "reaction_energy": -2, "error": 1, "type": "loss of carbon dioxide"}, {"product": "C=C1CC2(C=CCS2)N1C(=O)O", "barrier": 83, "reaction_energy": 15, "error": 1}, {"product": "C=C(C)N=C=C/C=C\\SC(=O)O", "barrier": 88, "reaction_energy": 38, "error": 1}, {"product": "C=C1COC(O)N1c1cccs1", "barrier": 99, "reaction_energy": 22, "error": 1}]}


{"reactant": "O=C(O)N(Cl)Oc1ccccc1", "reactions_kcal_mol": [{"product": "ClNOc1ccccc1.O=C=O", "barrier": 37, "reaction_energy": -12, "error": 1, "type": "loss of carbon dioxide"}, {"product": "O=C1O[C@H]2C=CC=C[C@@H]2ON1Cl", "barrier": 83, "reaction_energy": 33, "error": 1}]}


{"reactant": "CC(C)(C)N(C(=O)O)C(=O)O", "reactions_kcal_mol": [{"product": "CC(C)(C)N=C(O)O.O=C=O", "barrier": 15, "reaction_energy": 7, "error": 1, "type": "loss of carbon dioxide"}, {"product": "CC(C)(C)NC(=O)O.O=C=O", "barrier": 39, "reaction_energy": -14, "error": 1, "type": "loss of carbon dioxide"}, {"product": "C=C(C)C.O=C(O)N=C(O)O", "barrier": 51, "reaction_energy": 21, "error": 1}, {"product": "CC(C)(C)N=C=O.O=C(O)O", "barrier": 52, "reaction_energy": 10, "error": 1}, {"product": "C=C(C)C.O=C(O)NC(=O)O", "barrier": 59, "reaction_energy": 8, "error": 1}, {"product": "CC(C)(C)O/C(O)=N/C(=O)O", "barrier": 61, "reaction_energy": 4, "error": 1, "type": "[1,3] shift of a group"}, {"product": "CC1(C)CC(=O)N1C(=O)O.O", "barrier": 87, "reaction_energy": 16, "error": 1, "type": "loss of water"}]}


{"reactant": "C#CN(CO)C(=O)O", "reactions_kcal_mol": [{"product": "C#CN=C(O)O.C=O", "barrier": 31, "reaction_energy": 30, "error": 1, "type": "loss of formaldehyde"}, {"product": "C=C=NCO.O=C=O", "barrier": 40, "reaction_energy": -13, "error": 1, "type": "loss of carbon dioxide"}, {"product": "C=C=NC(=O)O.C=O", "barrier": 43, "reaction_energy": 13, "error": 1, "type": "loss of formaldehyde"}, {"product": "C#CNC(=O)O.C=O", "barrier": 64, "reaction_energy": 19, "error": 1, "type": "loss of formaldehyde"}]}


{"reactant": "O=CN(Br)C(=O)O", "reactions_kcal_mol": [{"product": "O/C=N/Br.O=C=O", "barrier": 11, "reaction_energy": -1, "error": 1, "type": "loss of carbon dioxide"}, {"product": "O=CO/C(O)=N/Br", "barrier": 41, "reaction_energy": 19, "error": 1, "type": "[1,3] shift of a group"}, {"product": "O=C(O)/N=C/OBr", "barrier": 45, "reaction_energy": 22, "error": 2, "type": "[1,3] shift of a group"}, {"product": "O=C=O.O=CNBr", "barrier": 48, "reaction_energy": -5, "error": 1, "type": "loss of carbon dioxide"}, {"product": "O=C/N=C(\\O)OBr", "barrier": 58, "reaction_energy": 25, "error": 2, "type": "[1,3] shift of a group"}]}


{"reactant": "C=CN(O)C(=O)O", "reactions_kcal_mol": [{"product": "C=CNO.O=C=O", "barrier": 46, "reaction_energy": 0, "error": 1, "type": "loss of carbon dioxide"}, {"product": "OC1(O)N=CCO1", "barrier": 64, "reaction_energy": -25, "error": 1}]}